Loss of water, calculated barrier and reaction energy (gas phase, no zero-point energy; relative to the pair in contact; products in contact; closed-shell steps only)

(barrier, reaction energy; kJ/mol)
- CC(=O)OCOO.[N-]=[N+]=[N-] → CC(=O)OC=O.O.[N-]=[N+]=[N-]: 154 ± 9, -280 ± 3
- COCOO.[Br-] → COC=O.O.[Br-]: 173 ± 9, -311 ± 2
- COO.[Br-] → C=O.O.[Br-]: 205 ± 8, -240 ± 1
- OOC[SiH3].[Cl-] → C=O.O.[SiH2-]Cl: 147 ± 9, -189 ± 1
- NCOO.[N-]=[N+]=[N-] → NC=O.O.[N-]=[N+]=[N-]: 169 ± 9, -341 ± 2
- CSCOO.O=N[O-] → CSC=O.O.O=N[O-]: 160 ± 2, -259 ± 2
- C#CCCOO.[Br-] → C#CCC=O.O.[Br-]: 193 ± 9, -254 ± 2
- OOC[SiH3].[Cl-] → O.O=C[SiH3].[Cl-]: 161 ± 2, -234 ± 1
- CC(C)(C)COO.[Cl-] → CC(C)(C)C=O.O.[Cl-]: 174 ± 9, -263 ± 2
- CC(C)(C)COO.[N-]=[N+]=[N-] → CC(C)(C)C=O.O.[N-]=[N+]=[N-]: 157 ± 9, -260 ± 3